Calculated reaction energies (gas phase, electronic energies; products apart; ±0.6 kcal/mol)

CCC#CC(C)(F)SC
1. C=S.CCC=C=C(C)F; ΔE = +30 kcal/mol
2. C=C(C#CCC)SC.F; ΔE = +12 kcal/mol
3. CCC(F)=C=C(C)SC; ΔE = -2 kcal/mol
4. CC=C=C=C(C)F.CS; ΔE = +31 kcal/mol

C[SiH](C)C(F)=C=O
1. C[Si](C)=C(F)C=O; ΔE = +11 kcal/mol
2. C[SiH](C)OC#CF; ΔE = +16 kcal/mol
3. C[Si]1(C)C(=O)C1F; ΔE = +19 kcal/mol
4. C[Si](C)(F)C=C=O; ΔE = -76 kcal/mol

C[C@@H]1[C@H]2NC(=O)[C@]1(C)O2
1. C[C@@H]1C=[NH+]C(=O)[C@]1(C)[O-]; ΔE = +27 kcal/mol
2. C/C=C(\C)C(=O)NC=O; ΔE = -22 kcal/mol
3. C[C@H](C=O)[C@@]1(C)NC1=O; ΔE = +14 kcal/mol
4. C[C@@H]1C=NC(=O)[C@]1(C)O; ΔE = -18 kcal/mol
5. C[C@@H]1[C]NC(=O)[C@]1(C)O; ΔE = +14 kcal/mol
6. C[C@@H]1[C@H]2N=C(O)[C@]1(C)O2; ΔE = +16 kcal/mol
7. CCC1(C)OC=NC1=O; ΔE = -26 kcal/mol